Dissociation, calculated (gas phase, electronic energies; products in contact; closed-shell steps only; from a machine-learned potential)

reaction energy, barrier in kJ/mol
C=C1N=CCCC1(Br)NC → C=C1N=CCC/C1=[NH+]/C.[Br-]: 12 ± 3, 53 ± 3
O[C@H](N[C@H]([SiH3])Cl)P[SiH3] → OC(/[NH+]=C/[SiH3])P[SiH3].[Cl-]: 53 ± 2, 89 ± 2
CCOCC(S)NO → CCOCC=[SH+].[NH-]O: 287 ± 9, 305 ± 9
N#CC(N)O/C=C/O → N#CC=[NH2+].[O-]/C=C/O: 156 ± 9, 172 ± 9